Easiest reactions found, calculated (gas phase, electronic energies; reactants and products apart; ±2 kJ/mol)

Start: BC.C=C=COC(F)(F)F
1. CBC/C=C\OC(F)(F)F; activation energy -12 kJ/mol, ΔE -215 kJ/mol  (addition)
2. C=CC(BC)OC(F)(F)F; activation energy -11 kJ/mol, ΔE -207 kJ/mol  (addition)
3. BC(OC(F)(F)F)C(=C)C; activation energy 65 kJ/mol, ΔE -171 kJ/mol
4. C1=CC1.CBOC(F)(F)F; activation energy 134 kJ/mol, ΔE -140 kJ/mol
5. C=C=COBC.FC(F)F; activation energy 273 kJ/mol, ΔE -183 kJ/mol

Start: C#CCC(O)CC(=O)OC
1. C=C=C.COC(=O)CC=O; activation energy 204 kJ/mol, ΔE +81 kJ/mol
2. C#CCC1CC(=O)O1.CO; activation energy 255 kJ/mol, ΔE +115 kJ/mol  (loss of methanol)
3. CO[C@@]1(O)C=C=C[C@H](O)C1; activation energy 302 kJ/mol, ΔE +155 kJ/mol
4. CO[C@@H]1C[C@@H](O)C=C=CO1; activation energy 331 kJ/mol, ΔE +155 kJ/mol
5. C=C1CC(CC(=O)OC)O1; activation energy 335 kJ/mol, ΔE -26 kJ/mol
6. C#CCC(O)/C=C(\O)OC; activation energy 337 kJ/mol, ΔE +107 kJ/mol  ([1,3] hydrogen shift)
7. C#CCC=O.COC(C)=O; activation energy 394 kJ/mol, ΔE +75 kJ/mol

Start: C=C(C)C(=C)C#CN
1. C=C1C(=C=N)C1(C)C; activation energy 228 kJ/mol, ΔE +63 kJ/mol
2. C=C(C)C(C)=C=C=N; activation energy 270 kJ/mol, ΔE -5 kJ/mol  ([1,5] hydrogen shift)
3. C=C(C)C(=C)C=C=N; activation energy 311 kJ/mol, ΔE -43 kJ/mol

Start: C=C=CC.FB(F)F
1. C/C=C(\F)CB(F)F; activation energy 123 kJ/mol, ΔE +13 kJ/mol
2. C/C=C(/F)CB(F)F; activation energy 127 kJ/mol, ΔE +17 kJ/mol
3. C/C=C(/CF)B(F)F; activation energy 162 kJ/mol, ΔE +25 kJ/mol
4. CC=C=CB(F)F.F; activation energy 202 kJ/mol, ΔE +105 kJ/mol
5. C/C(F)=C/CB(F)F; activation energy 210 kJ/mol, ΔE +9 kJ/mol

Start: CSC(O)COC(F)(F)F
1. CS.O=CCOC(F)(F)F; activation energy 206 kJ/mol, ΔE +71 kJ/mol  (loss of methanethiol)
2. C=C(O)SC.OC(F)(F)F; activation energy 284 kJ/mol, ΔE +47 kJ/mol
3. CS/C=C/OC(F)(F)F.O; activation energy 295 kJ/mol, ΔE +60 kJ/mol  (loss of water)
4. CS/C=C\OC(F)(F)F.O; activation energy 295 kJ/mol, ΔE +58 kJ/mol  (loss of water)
5. CS.O/C=C/OC(F)(F)F; activation energy 303 kJ/mol, ΔE +108 kJ/mol  (loss of methanethiol)
6. CSC(O)CF.O=C(F)F; activation energy 312 kJ/mol, ΔE +47 kJ/mol
7. COC(F)(F)F.CSC=O; activation energy 368 kJ/mol, ΔE +28 kJ/mol

Start: C1S[C@@H]2O[C@H]12.CCBNC
1. CCB(NC)OC1CSC1; activation energy 134 kJ/mol, ΔE -312 kJ/mol

Start: C/N=C(\C)C(N)CO
1. C=O.CN/C(C)=C\N; activation energy 147 kJ/mol, ΔE +108 kJ/mol  (loss of formaldehyde)
2. CN/C(C)=C(/N)CO; activation energy 275 kJ/mol, ΔE +35 kJ/mol  ([1,3] hydrogen shift)
3. C=N/C(C)=C\CO.N; activation energy 328 kJ/mol, ΔE +78 kJ/mol  (loss of ammonia)
4. C/N=C(\C)C=N.CO; activation energy 464 kJ/mol, ΔE +95 kJ/mol  (loss of methanol)

Start: C=C=CC(F)F.S
1. C/C(S)=C/C(F)F; activation energy 202 kJ/mol, ΔE -146 kJ/mol  (addition)
2. C=C(S)CC(F)F; activation energy 212 kJ/mol, ΔE -144 kJ/mol  (addition)
3. C/C(S)=C\C(F)F; activation energy 213 kJ/mol, ΔE -142 kJ/mol  (addition)